Computed reactions, easiest found (gas phase, electronic energies; products apart; closed-shell steps only; machine-learned potential)

CC[C@](C)(F)C[C@@H](C)CF
- CC/C(C)=C/C(C)CF.F: reaction energy 15.1 ± 0.7 kcal/mol; Ea = 57.3 ± 0.7 kcal/mol
- C/C=C(/C)CC(C)CF.F: reaction energy 14.2 ± 0.7 kcal/mol; Ea = 58.2 ± 0.7 kcal/mol
- C=C(C)CC(C)(F)CC.F: reaction energy 9.4 ± 0.7 kcal/mol; Ea = 61.7 ± 0.7 kcal/mol
- CC[C@@]1(C)C[C@@]1(C)CF.F: reaction energy 21.7 ± 0.7 kcal/mol; Ea = 74.5 ± 0.7 kcal/mol
- C=CCC(C)(F)CC.CF: reaction energy 25.4 ± 0.7 kcal/mol; Ea = 91.9 ± 0.7 kcal/mol
- C=C(F)CC.CC(C)CF: reaction energy 23.7 ± 0.7 kcal/mol; Ea = 115.5 ± 0.7 kcal/mol
- C/C=C/C(C)(F)CC.CF: reaction energy 24.2 ± 0.7 kcal/mol; Ea = 115.8 ± 0.7 kcal/mol

* * *

O=C(O)/C=C\CCO
- OC/C=C\C=C(O)O: reaction energy 22.4 ± 0.3 kcal/mol; Ea = 42.6 ± 0.3 kcal/mol
- C=CCC(=O)O.C=O: reaction energy 21.0 ± 0.3 kcal/mol; Ea = 45.2 ± 0.3 kcal/mol
- O=C(O)CC1CCO1: reaction energy 8.3 ± 0.3 kcal/mol; Ea = 63.0 ± 0.3 kcal/mol
- C=C/C=C\C(=O)O.O: reaction energy 8.0 ± 0.3 kcal/mol; Ea = 65.1 ± 0.3 kcal/mol
- O=C(O)C1CCCO1: reaction energy -8.6 ± 0.3 kcal/mol; Ea = 79.0 ± 0.3 kcal/mol

* * *

C#CCN(C)OC=O
- C#C/C=N\C.O=CO: reaction energy -24.0 ± 0.6 kcal/mol; Ea = 40.8 ± 0.6 kcal/mol
- C#C/C=N/C.O=CO: reaction energy -23.7 ± 0.6 kcal/mol; Ea = 40.8 ± 0.6 kcal/mol
- C#CCN=C.O=CO: reaction energy -21.1 ± 0.6 kcal/mol; Ea = 41.1 ± 0.6 kcal/mol
- C=C=C.C=NOC=O: reaction energy 11.3 ± 0.6 kcal/mol; Ea = 49.4 ± 0.6 kcal/mol
- C#CCNC.O=C=O: reaction energy -50.1 ± 0.6 kcal/mol; Ea = 58.3 ± 2.1 kcal/mol
- CN1C=C=CC(O)O1: reaction energy 22.2 ± 0.6 kcal/mol; Ea = 62.4 ± 0.6 kcal/mol

* * *

O=S(=O)(O)CC1CCC1
- C=C.C=CCS(=O)(=O)O: reaction energy 23.0 ± 0.6 kcal/mol; Ea = 67.9 ± 2.1 kcal/mol
- O.O=S(=O)=CC1CCC1: reaction energy 42.5 ± 0.6 kcal/mol; Ea = 70.1 ± 0.6 kcal/mol
- CC1CCC1.O=S(=O)=O: reaction energy 27.2 ± 0.7 kcal/mol; Ea = 71.1 ± 0.6 kcal/mol
- O=S(O)(O)=CC1CCC1: reaction energy 50.4 ± 0.6 kcal/mol; Ea = 71.6 ± 0.6 kcal/mol
- O=S=O.OCC1CCC1: reaction energy 14.7 ± 0.7 kcal/mol; Ea = 74.9 ± 0.7 kcal/mol